Calculated barriers for different R in [R]C(O)CC=O ([1,3] hydrogen shift) (gas phase, electronic energies; closed-shell steps only; lowest routes found)

R = dimethylphosphino: CP(C)C(O)CC=O → CP(C)C(O)/C=C/O

barrier, reaction energy (kcal/mol)
- dimethylphosphino  71.7 ± 0.6  10.6 ± 0.6
- bromo  70.6 ± 0.4  9.4 ± 0.4
- trifluoromethyl  70.3 ± 0.6  9.3 ± 0.6
- acetamido  69.6 ± 0.6  9.9 ± 0.6
- methoxymethyl  70.5 ± 0.3  10.2 ± 0.3
- trimethylsilyl  71.4 ± 0.6  10.3 ± 0.6
- ethyl  72.4 ± 0.3  10.0 ± 0.3
- cyanomethyl  72.3 ± 0.6  9.4 ± 0.6
- dihydroxyboryl  74.4 ± 0.6  9.5 ± 0.6
- methoxy  72.3 ± 0.3  9.8 ± 0.3
- tert-butyl  71.8 ± 0.4  9.3 ± 0.4
- H  71.3 ± 0.2  9.8 ± 0.2
- methylthio  69.2 ± 0.5  8.5 ± 0.5
- hydroxy  69.5 ± 0.3  9.7 ± 0.2
- difluoromethyl  73.5 ± 0.6  11.0 ± 0.6
- allyl  71.1 ± 0.3  9.1 ± 0.3
- silyl  70.2 ± 0.5  10.3 ± 0.4
- 2-furyl  70.0 ± 0.4  9.8 ± 0.4
- trifluoromethoxy  70.0 ± 0.7  9.4 ± 0.7
- methyl  71.5 ± 0.3  10.0 ± 0.2
- propargyl  73.2 ± 0.3  10.5 ± 0.3
- acetyl  69.6 ± 0.3  8.3 ± 0.3